Isomers by computed energy, kcal/mol (gas phase, no zero-point energy; best shapes found)

C/C(=C/O)SN=C=S < CC1=COC(=S)NS1 < CC1=COC(S)=NS1 < CC1=C[S+]1/N=C(\[O-])S
0.0, 0.8 ± 0.6, 2.9 ± 0.6, 36.0 ± 0.6

CNC1CCNO1 < CN/C=C/CNO < C/[NH+]=C/CCN[O-]
0.0, 10.5 ± 0.5, 49.2 ± 2.1

N#C/C=C(/[SiH3])CCCCP < [SiH3]C1=C/C(=N\CCCP)C1 < C=C([SiH3])C=C=NCCCP < C/C([SiH3])=C\[C]/N=C\CCP < C=C([SiH3])/C=[C-]/[NH+]1CCCP1
0.0, 28.1 ± 0.7, 28.3 ± 0.7, 48.3 ± 0.7, 56.8 ± 0.7

CCC1=NC[C@@H]2C[C@H]1CO2 < CCC1=NC=CCC1CO < CCC1=NCC=CC1CO < CC=C=NCC1CCCO1 < C=COC/C=C(/CC)N=C
0.0, 6.9 ± 0.7, 7.4 ± 0.7, 28.1 ± 0.7, 37.8 ± 0.7